Calculated relative energies of isomers, kcal/mol (gas phase, electronic energies; best shapes found)

C=C(S)/C(O)=C/C(N)=O < CC(=S)C(=O)CC(N)=O < C=C(S)C(=O)CC(N)=O < C=C1SC(N)(O)CC1=O < NC1(O)CC(=O)C(=S)C1 < C=C(S)C(=O)CC(=N)O < NC(=O)CC1(O)CC1=S < C=C(N)OCC(S)=C=O
0.0, 0.3 ± 0.6, 1.1 ± 0.6, 9.6 ± 0.6, 12.4 ± 0.6, 13.9 ± 0.6, 30.8 ± 0.6, 40.9 ± 0.6

SCc1ccccc1 < SC=C1C=CCC=C1 < C1=CCC2(C=C1)CS2
0.0, 25.2 ± 0.6, 28.5 ± 0.6

CC(C)=C1CC(=C=S)C=N1 < CC(C)=C1C=C(C#[S+])C[N-]1 < CC(C)=C=N/C=C1\CC1=S < CC1(C)C(=S)[C@@]23C=N[C@@]12C3
0.0, 43.5 ± 2.2, 56.7 ± 0.7, 64.2 ± 0.7

C#CC(=O)OC(F)=C=S < O=C1OS[C]C2(F)C=C12 < C#CC(=O)OSC#CF < [O-]C1=C=CC(F)=C=[S+]O1
0.0, 22.8 ± 0.6, 29.6 ± 0.6, 35.5 ± 0.8

C=C(C)COBO < CC1(CO)BOC1 < BOC/C(C)=C/O < BO/C=C(\C)CO < BOCC(=C)CO
0.0, 46.7 ± 0.5, 48.3 ± 0.5, 49.6 ± 0.5, 53.8 ± 0.5

CS[C@@H]1CCO[C@@]1(Cl)CC#N < CS/C(CCO)=C(/Cl)CC#N < CSCCCO/C(Cl)=C\C#N < CS[C@@H]1CCO[C@@]1(Cl)C=C=N < CS[C@]12CCO[C@@]1(Cl)C[C]N2
0.0, 14.0 ± 0.8, 19.5 ± 0.8, 27.3 ± 0.8, 37.7 ± 0.8